Lowest calculated barriers found (electronic energies, gas phase; reactants and products apart; machine-learned potential)

Reactions of CO/C=C/[C@@H](F)[C@@H](N)O
1. CO/C=C/C(F)C=O.N; activation energy 41.2 ± 0.6 kcal/mol, ΔE = 17.2 ± 0.6 kcal/mol
2. COC/C=C/F.NC=O; activation energy 55.5 ± 0.6 kcal/mol, ΔE = 9.6 ± 0.6 kcal/mol
3. COC/C=C\F.NC=O; activation energy 58.3 ± 0.7 kcal/mol, ΔE = 11.0 ± 0.6 kcal/mol
4. CO/C=C/C=C(\N)O.F; activation energy 59.7 ± 0.6 kcal/mol, ΔE = 8.2 ± 0.6 kcal/mol
5. CO/C=C/C(F)C=N.O; activation energy 60.7 ± 0.7 kcal/mol, ΔE = 18.2 ± 0.6 kcal/mol
6. COC/C=C\F.N=CO; activation energy 61.5 ± 0.7 kcal/mol, ΔE = 21.8 ± 0.6 kcal/mol


Reactions of COC(C)/C=C(\S)N(C)O
1. COC(C)/C=C(\[S-])[NH+](C)O; activation energy 28.4 ± 0.7 kcal/mol, ΔE = 6.7 ± 0.7 kcal/mol
2. C/N=C(/S)[C@@H](O)[C@H](C)OC; activation energy 51.4 ± 0.7 kcal/mol, ΔE = -36.8 ± 0.7 kcal/mol
3. C=N/C(S)=C/C(C)OC.O; activation energy 63.8 ± 0.7 kcal/mol, ΔE = -23.4 ± 0.7 kcal/mol


Reactions of NCC(=S)C#CCF
1. FCC#CC1(S)CN1; activation energy 48.1 ± 0.6 kcal/mol, ΔE = 16.6 ± 0.6 kcal/mol
2. C=N.FCC=C=C=S; activation energy 50.0 ± 0.6 kcal/mol, ΔE = 24.2 ± 0.6 kcal/mol
3. N/C=C(/S)C#CCF; activation energy 54.2 ± 0.6 kcal/mol, ΔE = -6.8 ± 0.6 kcal/mol
4. C=C=C(F)C(=S)CN; activation energy 68.8 ± 0.6 kcal/mol, ΔE = 0.8 ± 0.6 kcal/mol
5. FCC1=C=C(S)CN1; activation energy 69.7 ± 0.6 kcal/mol, ΔE = 8.4 ± 0.6 kcal/mol
6. C=C=C=C(CN)SF; activation energy 75.2 ± 0.6 kcal/mol, ΔE = 19.9 ± 0.6 kcal/mol
7. FCC1=CC(=S)CN1; activation energy 78.5 ± 2.1 kcal/mol, ΔE = -41.3 ± 0.6 kcal/mol


Reactions of C1=C(C2CCC2)CC1.S
1. SC1(C2CCC2)CCC1; activation energy 41.5 ± 0.7 kcal/mol, ΔE = -24.1 ± 0.6 kcal/mol
2. S[C@@H]1CC[C@H]1C1CCC1; activation energy 46.2 ± 0.7 kcal/mol, ΔE = -23.8 ± 0.6 kcal/mol


Reactions of C=C(CCl)ON(C)C
1. C=NC.CC(=O)CCl; activation energy 28.5 ± 0.6 kcal/mol, ΔE = -27.1 ± 0.6 kcal/mol
2. C#CCCl.CN(C)O; activation energy 85.5 ± 0.6 kcal/mol, ΔE = 36.5 ± 0.6 kcal/mol
3. C=C=CCl.CN(C)O; activation energy 85.7 ± 0.6 kcal/mol, ΔE = 35.6 ± 0.6 kcal/mol


Reactions of C=NOC(=O)N(C)C=N
1. C#N.CN(C=N)C(=O)O; activation energy 31.8 ± 0.6 kcal/mol, ΔE = -34.2 ± 0.6 kcal/mol
2. C#N.C=NO/C(O)=N\C; activation energy 42.5 ± 0.7 kcal/mol, ΔE = 34.3 ± 0.6 kcal/mol
3. C#N.C=NOC(=O)NC; activation energy 78.1 ± 0.6 kcal/mol, ΔE = 12.9 ± 0.6 kcal/mol


Reactions of C1=CCC1.O=[N+]([O-])O
1. ON1O[C@H]2CC[C@H]2O1; activation energy 25.8 ± 0.6 kcal/mol, ΔE = -15.6 ± 0.6 kcal/mol
2. O=[N+]([O-])OC1CCC1; activation energy 27.2 ± 0.6 kcal/mol, ΔE = -22.9 ± 0.6 kcal/mol
3. O=[N+]([O-])[C@@H]1CC[C@@H]1O; activation energy 48.6 ± 0.6 kcal/mol, ΔE = -51.4 ± 0.6 kcal/mol
4. [O-][N+](O)(O)C1C=CC1; activation energy 55.9 ± 0.6 kcal/mol, ΔE = 2.8 ± 0.6 kcal/mol


Reactions of CP(C)C1=CCC1.S
1. CP(C)C1(S)CCC1; activation energy 35.4 ± 0.6 kcal/mol, ΔE = -23.7 ± 0.6 kcal/mol
2. CP(C)[C@@H]1CC[C@H]1S; activation energy 47.6 ± 0.6 kcal/mol, ΔE = -24.1 ± 0.6 kcal/mol


Reactions of C/C=C(\Cl)Br.C=C(CN)OC
1. CO/C(=C\N)C[C@@H](C)[C@H](Cl)Br; activation energy 40.0 ± 0.8 kcal/mol, ΔE = -28.3 ± 0.8 kcal/mol


Reactions of BrC1=CCC1.C=CO
1. O=CC[C@@H]1CC[C@H]1Br; activation energy 27.4 ± 0.6 kcal/mol, ΔE = -38.0 ± 0.6 kcal/mol
2. O=CCC1(Br)CCC1; activation energy 29.4 ± 0.6 kcal/mol, ΔE = -36.9 ± 0.6 kcal/mol
3. C[C@@H](O)[C@@]1(Br)C=CC1; activation energy 36.6 ± 0.6 kcal/mol, ΔE = -26.9 ± 0.6 kcal/mol
4. C[C@@H](O)[C@H]1CC=C1Br; activation energy 37.6 ± 0.6 kcal/mol, ΔE = -25.9 ± 0.6 kcal/mol
5. OCCC1(Br)C=CC1; activation energy 39.6 ± 2.1 kcal/mol, ΔE = -21.4 ± 0.6 kcal/mol


Reactions of C#CCC1=CCC1.C=P(C)(C)C
1. CP1(C)(C)CC=C1CC1=CCC1; activation energy 25.3 ± 0.8 kcal/mol, ΔE = -26.3 ± 0.8 kcal/mol
2. C#CCC12CCC1P(C)(C)(C)C2; activation energy 29.4 ± 0.9 kcal/mol, ΔE = -12.1 ± 0.8 kcal/mol


Reactions of N#Cc1ccc(-c2ncccc2N)cc1
1. N#CC1=CC/C(=C2/N=CC=CC2=N)C=C1; activation energy 55.0 ± 1.1 kcal/mol, ΔE = 47.1 ± 1.1 kcal/mol
2. N#Cc1ccc(C2=NC=CCC2=N)cc1; activation energy 82.5 ± 1.1 kcal/mol, ΔE = 28.9 ± 1.1 kcal/mol